Isomers, calculated energies in kcal/mol (gas phase, no zero-point energy; best shapes found; from a machine-learned potential)

| isomer | energy |
|---|---|
| C[C@@H]1C(=S)CC[C@@H]1P | 0.0 |
| CS[C@@H]1CC[C@H]2P[C@H]21 | 2.2 ± 0.6 |
| CSC1=CC(P)CC1 | 2.4 ± 0.6 |
| CS[C@@]12CC[C@@H](C1)P2 | 6.0 ± 0.6 |

| isomer | energy |
|---|---|
| CC[C@@H]1CO[C@@H](C)C1=C=O | 0.0 |
| C=C(CC)C(=C=O)C(C)O | 3.6 ± 0.5 |
| C=C=C(C(=O)CC)C(C)O | 8.2 ± 0.5 |

| isomer | energy |
|---|---|
| C/C=C(/C)BN | 0.0 |
| CCC1(C)BN1 | 36.5 ± 0.4 |
| CC1[BH-]2[NH2+]C21C | 52.7 ± 0.4 |

| isomer | energy |
|---|---|
| O=C1NC(=O)[C@@H](c2ccco2)[C@H]1CCl | 0.0 |
| O=C1N=C(O)[C@@H](c2ccco2)[C@H]1CCl | 15.7 ± 1.0 |
| O=C=NC(=O)C(CCCl)c1ccco1 | 18.0 ± 1.0 |
| O=C=NC(=O)C(CCl)Cc1ccco1 | 18.1 ± 1.0 |
| O=C=NC(=O)C(/C=C1\CC=CO1)CCl | 33.5 ± 1.0 |

| isomer | energy |
|---|---|
| C=C(C)[C@@H]1C(=O)NC(=O)[C@H]1C | 0.0 |
| CC(C)=CC(C)C(=O)N=C=O | 18.5 ± 0.8 |
| C=C(C)CC(C)C(=O)N=C=O | 19.2 ± 0.8 |
| C=C(C)C(CC)C(=O)N=C=O | 20.5 ± 0.8 |
| C=CC(=O)N/C(O)=C\C(=C)C | 37.7 ± 0.8 |

| isomer | energy |
|---|---|
| CC1=C(CS)[C@@H](C)O[C@H](C)O1 | 0.0 |
| C=CO[C@H](C)[C@H](CS)C(C)=O | 11.7 ± 0.8 |
| C=COC(C)/C(CS)=C(/C)O | 17.3 ± 0.8 |
| C[C@H]1O[C@H](C)[C@@H]2CS[C@@]2(C)O1 | 19.2 ± 0.8 |
| C[C@@H]1O[C@H](C)[C@@]2(CS)C[C@H]2O1 | 20.2 ± 0.8 |